Lowest calculated barriers found (electronic energies, gas phase; reactants and products apart; closed-shell steps only; machine-learned potential)

{
 "reactant": "CC(C)(N)NBr.ON/C=C/Br",
 "reactions_kcal_mol": [
  {
   "product": "CC(C)(NBr)NC(CBr)NO",
   "reaction_energy": -22.8,
   "barrier": 47.9,
   "error": 0.8,
   "type": "addition"
  },
  {
   "product": "CC(C)(N)N(Br)C(Br)CNO",
   "reaction_energy": -22.1,
   "barrier": 83.5,
   "error": 0.8,
   "type": "addition"
  }
 ]
}

{
 "reactant": "CC[C@H](C)[C@]1(CN)C[C@H]1N",
 "reactions_kcal_mol": [
  {
   "product": "CC[C@H](C)[C-]1C[NH2+][C@H](N)C1",
   "reaction_energy": 46.9,
   "barrier": 67.8,
   "error": 0.8,
   "type": "[1,3] shift of a group"
  },
  {
   "product": "CC[C@H](C)/C(=C\\N)[C@@H](C)N",
   "reaction_energy": -12.2,
   "barrier": 72.2,
   "error": 0.7
  },
  {
   "product": "CCC(C)/C(CN)=C(\\C)N",
   "reaction_energy": -11.5,
   "barrier": 73.7,
   "error": 2.1
  },
  {
   "product": "CC[C@H](C)[C@H](CN)CC=N",
   "reaction_energy": -9.2,
   "barrier": 86.0,
   "error": 0.7
  }
 ]
}

{
 "reactant": "C/C=C1/C(C)N=CCN1C",
 "reactions_kcal_mol": [
  {
   "product": "C=C[C@]12[C@H](C)N1CCN2C",
   "reaction_energy": 16.0,
   "barrier": 70.6,
   "error": 0.7
  },
  {
   "product": "C.C/C=C1/C=NC=CN1C",
   "reaction_energy": 6.8,
   "barrier": 71.6,
   "error": 0.7,
   "type": "loss of methane"
  }
 ]
}